Computed reactions, easiest found (gas phase, electronic energies; reactants and products apart; machine-learned potential, ±3 kJ/mol)

From CNC(=CC(C)(N)O)NC

| product | barrier (kJ/mol) | reaction energy (kJ/mol) | kind |
|---|---|---|---|
| C/N=C(/C=C(\C)N)NC.O | 121 | 42 | loss of water |
| C/N=C(/CC(C)=O)NC.N | 189 | 10 | loss of ammonia |

---

From C1=NN[SiH2]C1.CC1=NNC1

| product | barrier (kJ/mol) | reaction energy (kJ/mol) | kind |
|---|---|---|---|
| CC1=CNN1C1C[SiH2]NN1 | 167 | 5 | addition |
| CC1=NN(C2C[SiH2]NN2)C1 | 212 | -49 | addition |